Loss of ethane, calculated (gas phase, electronic energies; products apart; closed-shell steps only)

barrier, reaction energy in kJ/mol
CC/N=N\CC(C#CF)CC → CC.CCC(C#CF)[CH-][N+]#N: 234 ± 9, +45 ± 3
CCC/C=C(\C)[SiH3] → C=CC(=C)[SiH3].CC: 322 ± 9, +89 ± 2
CCC(O)(CCOC)OC → CC.COCCC(=O)OC: 350 ± 2, -12 ± 2
CCC(O)OC(C)C → CC.CC(C)OC=O: 379 ± 1, +2 ± 1
CC[C@](C)(N)[C@@H](C)PN → C/C(N)=C(/C)PN.CC: 423 ± 3, +54 ± 3
CCC(C)(CC)CS → CC.CC/C(C)=C/S: 451 ± 2, +82 ± 2
C/C=N\CC(C)(CC)OC → C=C(C/N=C\C)OC.CC: 485 ± 3, +88 ± 3